Computed activation energies (gas phase, no zero-point energy; closed-shell steps only; from a machine-learned potential)

**COC(=O)/N=C/C=C/OC(F)(F)F**

| product | barrier (kcal/mol) |
|---|---|
| C=O.O=C=NC/C=C/OC(F)(F)F | 57 ± 1 |
| COC(=O)/N=C/C(C=O)C(F)(F)F | 87 ± 2 |